Calculated relative energies of isomers, kJ/mol (gas phase, no zero-point energy; best shapes found)

C=N/C(S)=C\C  0
C=N[C@H]1S[C@H]1C  2 ± 2
C=NCC(C)=S  5 ± 2

COC1CC=C(O)C1(C)C  0
C=C(OC)C(C)(C)C(C)=O  3 ± 2
C=C(O)C(C)(C)C(=C)OC  56 ± 2

CC(=O)C/C=C\C(=O)CCCl  0
C=C/C=C(/CCCl)OC(C)=O  9 ± 3
C[C@H]1C=C[C@@H](C(=O)CCCl)O1  23 ± 3
CC(=O)C/C=C\C(O)=C\CCl  39 ± 3
C[C@]12C[C@H](C=C(CCCl)O1)O2  74 ± 3

C/C(CN[SiH3])=N/S  0
C/C(CN)=[N+](\[SiH3])[S-]  19 ± 9
CC1([SiH3])CNSN1  65 ± 9
CC1(CN)[SiH2]N1S  84 ± 9
CC([SiH3])(CN)N=S  126 ± 9
C[C@]1([SiH3])[C@H](N)N1S  128 ± 9
CC([SiH3])(C=[NH2+])N[S-]  146 ± 9

CS(=O)(=O)CC(O)(C#N)CCl  0
C=S1(=O)CC(O)(CCl)C(=N)O1  174 ± 3
C=S(=O)(O)CC(O)(C#N)CCl  199 ± 3

CC1CCC/C1=C\CO  0
C=CC/C(=C/C)CCO  70 ± 2
C=C[C@]1(CCO)C[C@@H]1C  98 ± 2